Computed reactions, easiest found (electronic energies, gas phase; closed-shell steps only; ±0.5 kcal/mol)

# CC1=NN[SiH2]N1
- CC1=N[NH2+][SiH2][N-]1: barrier 62 kcal/mol, ΔE 28 kcal/mol  (hydrogen shift)
- CC1=[NH+][SiH2][N-]N1: barrier 66 kcal/mol, ΔE 24 kcal/mol  ([1,2] hydrogen shift)
- CC1=[NH+][SiH-]NN1: barrier 71 kcal/mol, ΔE 34 kcal/mol  (hydrogen shift)
- C=C1NN[SiH2]N1: barrier 72 kcal/mol, ΔE 21 kcal/mol  ([1,3] hydrogen shift)
- C=C=NN[SiH2]N: barrier 86 kcal/mol, ΔE 33 kcal/mol


# NC1SC/C1=N\C(=O)Cl
- N[C@@H]1OC(Cl)=N[C@@]12CS2: barrier 22 kcal/mol, ΔE 1 kcal/mol
- N=C/C(CS)=N/C(=O)Cl: barrier 37 kcal/mol, ΔE -1 kcal/mol
- NC1SC=C1/N=C(\O)Cl: barrier 41 kcal/mol, ΔE 9 kcal/mol  ([1,5] hydrogen shift)